Computed reactions and their energies (gas phase, no zero-point energy; products apart, ions in contact; closed-shell steps only)

Reactions of CC1(C)C(N)=CN=C1O
1. CC1(C)C(=O)NC=C1N; reaction energy -48 ± 3 kJ/mol  ([1,3] hydrogen shift)
2. CC1=C(N)C=NC1(C)O; reaction energy 19 ± 3 kJ/mol  ([1,5] shift of a group)
3. CC1=C(O)N=CC1(C)N; reaction energy 34 ± 3 kJ/mol  ([1,5] shift of a group)
4. C[C@]12C[C@@]1(O)N=C[C@@H]2N; reaction energy 104 ± 3 kJ/mol
5. CC(C)/C(N)=C\N=C=O; reaction energy -3 ± 3 kJ/mol
6. CC1(C)C(=O)N=CC1N; reaction energy -9 ± 3 kJ/mol  ([1,5] hydrogen shift)
7. CC1(C)C(=N)C=NC1O; reaction energy 29 ± 3 kJ/mol  ([1,5] hydrogen shift)

Reactions of CN(F)C(=N)C1=NCCO1
1. C=NC(=N)C1=NCCO1.F; reaction energy -133 ± 3 kJ/mol  (loss of hydrogen fluoride)
2. CN(F)C(=N)C(=O)N1CC1; reaction energy 65 ± 3 kJ/mol  ([1,3] shift of a group)
3. C/C=N\C(=O)C(=N)N(C)F; reaction energy 5 ± 3 kJ/mol
4. CN(F)/C(N)=C1/N=CCO1; reaction energy 39 ± 3 kJ/mol  ([1,5] hydrogen shift)

Reactions of C#C/C(Cl)=C(\O)CC
1. C=C=C(Cl)C(=O)CC; reaction energy -32 ± 2 kJ/mol  ([1,5] hydrogen shift)
2. C=C=C(Cl)/C(O)=C\C; reaction energy 25 ± 2 kJ/mol  ([1,5] hydrogen shift)
3. C=C=C(Cl)C1(O)CC1; reaction energy 60 ± 2 kJ/mol

Reactions of CC(Cl)C#CC/C=N\CF
1. C[C@H](Cl)/C=C1\C[C@H]1/N=C/F; reaction energy -12 ± 3 kJ/mol
2. C=N/C=C/C#CC(C)Cl.F; reaction energy 36 ± 3 kJ/mol  (loss of hydrogen fluoride)
3. CC(Cl)=C=C1CC1NCF; reaction energy 61 ± 3 kJ/mol

Reactions of C[C@H]([C@@H](C)F)[C@H](S)CCO
1. C=C[C@@H](S)[C@H](C)[C@@H](C)F.O; reaction energy 56 ± 3 kJ/mol  (loss of water)
2. CCC(C)F.OCCC=S; reaction energy 81 ± 3 kJ/mol

Reactions of C#CCCC=[NH2+]
1. C=C1CCC=[NH+]1; reaction energy -129 ± 2 kJ/mol
2. C=C=C[NH2+]C=C; reaction energy 74 ± 2 kJ/mol  ([3,3] sigmatropic shift)
3. C#CC=C.C=[NH2+]; reaction energy 112 ± 2 kJ/mol
4. C=C1CC1C=[NH2+]; reaction energy 7 ± 2 kJ/mol
5. C=C1CCC1=[NH2+]; reaction energy -61 ± 2 kJ/mol
6. [NH3+]C1C=C=CC1; reaction energy 173 ± 9 kJ/mol